Calculated reactions (gas phase, no zero-point energy; relative to the pair in contact; closed-shell steps only)

C#CCC(C)=C=O.[OH-]

| product | barrier (kJ/mol) |
|---|---|
| [CH-]=C(O)CC(C)=C=O | 58 ± 1 |


CC(=O)[O-].CCC=C=O

| product | barrier (kJ/mol) |
|---|---|
| CC(=O)O.CCC#C[O-] | 42 ± 2 |
| CCC([C-]=O)OC(C)=O | 177 ± 2 |


CC#[O+].CC(=C=O)C1CC1

| product | barrier (kJ/mol) |
|---|---|
| C=C(O)[O+]=C=C(C)C1CC1 | 380 ± 2 |


C=CC(C)=C=O.O=[N+]=O

| product | barrier (kJ/mol) |
|---|---|
| C=C=C(C)C#[O+].O=[NH+][O-] | 106 ± 9 |